Computed barriers for different R in [R]C1=CC(=O)OC1=O with formonitrile oxide ([3+2] cycloaddition) (gas phase, no zero-point energy; relative to separate molecules; lowest routes found; ±0.9 kcal/mol)

R = 2-oxopropyl: C#[N+][O-].CC(=O)CC1=CC(=O)OC1=O → CC(=O)C[C@@]12ON=C[C@@H]1C(=O)OC2=O

barrier, kcal/mol
C#[N+][O-].O=C1C=C(B(O)O)C(=O)O1 → O=C1OC(=O)[C@@]2(B(O)O)ON=C[C@@H]12: 7.6
C#[N+][O-].CC(=O)CC1=CC(=O)OC1=O → CC(=O)C[C@@]12ON=C[C@@H]1C(=O)OC2=O: 10.3
C#[N+][O-].COCC1=CC(=O)OC1=O → COC[C@@]12ON=C[C@@H]1C(=O)OC2=O: 10.4
C#[N+][O-].O=C(O)CC1=CC(=O)OC1=O → O=C(O)C[C@@]12ON=C[C@@H]1C(=O)OC2=O: 10.6
C#[N+][O-].O=C1C=C(c2ccco2)C(=O)O1 → O=C1OC(=O)[C@@]2(c3ccco3)ON=C[C@@H]12: 10.7
C#[N+][O-].CC(=O)OC1=CC(=O)OC1=O → CC(=O)O[C@@]12ON=C[C@@H]1C(=O)OC2=O: 10.8
C#[N+][O-].Nc1ccc(C2=CC(=O)OC2=O)cc1 → Nc1ccc([C@@]23ON=C[C@@H]2C(=O)OC3=O)cc1: 11.0
C#[N+][O-].C=CCC1=CC(=O)OC1=O → C=CC[C@@]12ON=C[C@@H]1C(=O)OC2=O: 11.1
C#[N+][O-].O=C1C=C(CCO)C(=O)O1 → O=C1OC(=O)[C@@]2(CCO)ON=C[C@@H]12: 11.7
C#[N+][O-].COC1=CC(=O)OC1=O → CO[C@@]12ON=C[C@@H]1C(=O)OC2=O: 12.0
C#[N+][O-].N#CCC1=CC(=O)OC1=O → N#CC[C@@]12ON=C[C@@H]1C(=O)OC2=O: 13.8